Computed reactions and their energies (electronic energies, gas phase; reactants and products apart; closed-shell steps only; ±1.8 kJ/mol)

Start: CC(C)=C(O)/C(C)=C\O

| product | reaction energy (kJ/mol) | kind |
|---|---|---|
| C/C(C=O)=C(\O)C(C)C | -44 | [1,5] hydrogen shift |


Start: C#CC(C)C.c1ccoc1

| product | reaction energy (kJ/mol) | kind |
|---|---|---|
| CC(C)C1=C[C@@H]2C=C[C@H]1O2 | -53 | [4+2] cycloaddition |
| CC(C)=C=CC1C=COC1 | -34 | addition |
| CC(C)C#CC1C=CCO1 | -13 | addition |
| C#C[C@@H](C)C[C@@H]1C=CCO1 | -16 | addition |
| C=C(c1ccco1)C(C)C | -176 | addition |
| C=C(c1ccoc1)C(C)C | -164 | addition |


Start: CC(C)C(C)C(=S)Br

| product | reaction energy (kJ/mol) | kind |
|---|---|---|
| Br.CC(=C=S)C(C)C | 95 | loss of hydrogen bromide |
| C/C=C(\S)Br.C=CC | 131 | loss of propene |
| CC=C(C)C.S=CBr | 116 |  |
| C/C(=C(/S)Br)C(C)C | 20 | [1,3] hydrogen shift |
| C[C@@H]1C[C@](S)(Br)[C@H]1C | 24 |  |


Start: C[C@@]1(CC=O)CC[C@@H]1CN

| product | reaction energy (kJ/mol) | kind |
|---|---|---|
| C/C(=C\C=O)CCCCN | -21 |  |